Isomers by computed energy, kcal/mol (gas phase, electronic energies; best shapes found; machine-learned potential, ±0.3 kcal/mol)

COC1=CCC=C1C  0.0
CC1(C)C(=O)[C@H]2C[C@H]21  9.2
C=C1C=C(OC)C1C  25.8
C=C1C=C(C)C1OC  31.7
COC1=C(C)[C@@H]2C[C@H]12  46.9

COC(=O)OCCl  0.0
COCOC(=O)Cl  10.8
OC1(Cl)COCO1  14.2